Computed reactant, transition state and product (gas phase, electronic energies; from a machine-learned potential, ±0.02 eV)

CSC(N)C(=O)CN1C=CC1 → C=C/C=N/CC(=O)C(N)SC (ring opening)

23
reactant, positions in Å
C -0.16 1.25 2.90
S 1.13 0.56 1.84
C 0.66 1.42 0.30
N 0.96 2.82 0.38
C 1.41 0.67 -0.79
O 2.47 1.09 -1.21
C 0.84 -0.62 -1.36
N -0.55 -0.87 -1.03
C -0.89 -1.76 0.05
C -1.66 -2.59 -0.68
C -1.31 -1.81 -1.92
H -0.13 2.34 2.82
H 0.07 0.95 3.92
H -1.14 0.87 2.62
H -0.41 1.27 0.15
H 0.52 3.31 -0.39
H 1.96 2.95 0.29
H 1.50 -1.44 -1.05
H 0.93 -0.53 -2.44
H -0.59 -1.63 1.08
H -2.34 -3.39 -0.46
H -0.65 -2.33 -2.62
H -2.12 -1.32 -2.46

23
transition state, 1.15 eV above the reactant
C -0.39 1.33 2.71
S 1.05 0.71 1.84
C 0.73 1.51 0.23
N 1.00 2.92 0.29
C 1.55 0.72 -0.78
O 2.52 1.21 -1.31
C 1.12 -0.71 -1.08
N -0.29 -0.95 -0.80
C -0.59 -2.07 -0.08
C -1.76 -2.54 -0.63
C -1.74 -1.83 -1.87
H -0.42 2.42 2.63
H -0.30 1.04 3.75
H -1.30 0.90 2.29
H -0.32 1.33 0.01
H 0.66 3.37 -0.56
H 2.00 3.07 0.31
H 1.77 -1.37 -0.50
H 1.34 -0.90 -2.13
H 0.05 -2.44 0.70
H -2.57 -3.09 -0.19
H -0.96 -2.05 -2.59
H -2.63 -1.38 -2.31

23
product, -0.91 eV relative to the reactant
C -0.64 1.26 2.43
S 0.89 0.55 1.79
C 0.88 1.37 0.17
N 1.09 2.79 0.29
C 1.92 0.63 -0.66
O 2.98 1.15 -0.93
C 1.61 -0.79 -1.09
N 0.20 -1.01 -1.26
C -0.35 -1.88 -0.50
C -1.78 -2.19 -0.55
C -2.62 -1.66 -1.45
H -0.59 2.34 2.37
H -0.73 0.95 3.47
H -1.50 0.89 1.86
H -0.10 1.18 -0.28
H 0.85 3.25 -0.58
H 2.07 2.96 0.45
H 2.06 -1.46 -0.34
H 2.13 -0.95 -2.04
H 0.25 -2.42 0.24
H -2.14 -2.89 0.18
H -2.26 -0.96 -2.19
H -3.67 -1.92 -1.45

Bond lengths, start to saddle to product (Å; atoms in order): N8–C11 1.50, 2.01, 2.89


[BH3-]/[NH+]=C/C → BNCC ([1,3] hydrogen shift)

12
reactant, positions in Å
C 0.58 0.22 -0.05
C 1.30 0.48 -1.32
N -0.63 -0.16 0.04
H 1.09 0.36 0.90
H 2.16 -0.19 -1.39
H 0.66 0.32 -2.19
H 1.68 1.50 -1.34
H -1.11 -0.29 -0.85
B -1.46 -0.47 1.35
H -1.80 -1.63 1.25
H -0.71 -0.26 2.27
H -2.42 0.28 1.31

12
transition state, 1.14 eV above the reactant
C -0.23 -0.42 0.46
C -1.49 -0.32 -0.33
N 0.28 0.52 1.20
H 0.23 -1.39 0.54
H -2.30 -0.76 0.25
H -1.40 -0.89 -1.26
H -1.74 0.71 -0.56
H -0.24 1.39 1.10
B 1.54 0.50 -0.00
H 1.11 -0.05 -1.01
H 2.47 -0.08 0.47
H 1.58 1.67 -0.23

12
product, -1.23 eV relative to the reactant
C -0.13 -0.67 0.09
C -1.37 -0.33 -0.72
N 0.41 0.48 0.79
H -0.36 -1.46 0.80
H -2.16 0.05 -0.06
H -1.76 -1.20 -1.24
H -1.15 0.45 -1.45
H -0.22 0.87 1.47
B 1.63 1.08 0.57
H 0.65 -1.04 -0.57
H 2.36 0.62 -0.26
H 1.92 2.04 1.21

Bond lengths, start to saddle to product (Å; atoms in order): B9–H10 1.21, 1.23, 2.60; C1–H10 3.28, 2.03, 1.09


C[C@H]1N(C)[C@@]1(C)CN → C=CC(C)(CN)NC

22
reactant, positions in Å
C -1.21 -2.08 0.55
C -0.20 -0.99 0.79
N 0.75 -0.67 -0.28
C 2.15 -0.55 0.09
C -0.20 0.36 0.17
C 0.27 1.54 0.98
C -1.19 0.73 -0.91
N -0.49 1.48 -1.95
H -0.77 -3.05 0.77
H -2.08 -1.95 1.20
H -1.54 -2.09 -0.48
H 0.24 -1.00 1.79
H 2.62 0.21 -0.53
H 2.31 -0.30 1.14
H 2.64 -1.51 -0.11
H -0.57 1.99 1.50
H 0.70 2.30 0.33
H 1.01 1.26 1.73
H -1.97 1.37 -0.48
H -1.68 -0.18 -1.28
H -1.13 1.76 -2.67
H 0.18 0.85 -2.38

22
transition state, 2.98 eV above the reactant
C -1.14 -2.08 0.43
C -0.31 -1.01 1.02
N 0.69 -0.72 -0.16
C 2.13 -0.56 -0.12
C -0.28 0.31 0.32
C 0.34 1.48 1.04
C -1.33 0.70 -0.69
N -0.67 1.36 -1.82
H -0.96 -3.05 0.91
H -2.21 -1.86 0.42
H 0.00 -1.55 -0.65
H 0.19 -1.03 1.98
H 2.45 0.15 -0.89
H 2.47 -0.20 0.85
H 2.59 -1.53 -0.31
H -0.45 2.02 1.56
H 0.79 2.17 0.32
H 1.08 1.18 1.77
H -2.00 1.42 -0.21
H -1.91 -0.18 -0.97
H -1.37 1.82 -2.40
H -0.24 0.66 -2.41

22
product, -0.05 eV relative to the reactant
C -1.98 -1.54 1.29
C -0.70 -1.18 1.24
N 1.08 -0.84 -0.28
C 2.22 -0.07 -0.75
C -0.07 -0.15 0.33
C 0.43 1.00 1.19
C -1.08 0.35 -0.71
N -0.49 1.30 -1.65
H -2.32 -2.29 2.00
H -2.73 -1.12 0.63
H 0.75 -1.48 -1.00
H 0.01 -1.64 1.92
H 1.98 0.78 -1.40
H 2.78 0.32 0.10
H 2.89 -0.74 -1.29
H -0.40 1.41 1.76
H 0.85 1.80 0.58
H 1.19 0.65 1.90
H -1.89 0.86 -0.18
H -1.52 -0.52 -1.20
H -1.22 1.76 -2.17
H 0.08 0.81 -2.32

Changing bonds at start, saddle and product (Å; atoms numbered as listed): C1–H11 1.09, 1.66, 3.57; C2–N3 1.46, 1.57, 2.37; N3–H11 2.70, 1.18, 1.01